Isomers by computed energy, kcal/mol (electronic energies, gas phase; best shapes found; machine-learned potential)

CCC(N)C(=O)N=S  0.0
CCC1[NH2+]SN=C1[O-]  1.0 ± 2.1
CCC(=[NH2+])/C([O-])=N\S  2.1 ± 2.1

OC1=NC=CC1  0.0
C#CNC(C)=O  23.6 ± 0.4
C#CNC(=C)O  46.7 ± 0.4
OC1=[NH+][C-]=CC1  59.7 ± 0.4

Oc1cc(C(F)F)ccn1  0.0
O=c1cc(C(F)F)cc[nH]1  0.0
O=C1C=C(C(F)F)CC=N1  22.3 ± 0.7
OC1=NC=C=C(C(F)F)C1  70.2 ± 0.7

CC[C@@]12C[C@H](N)[C@@](C)(C1)C2  0.0
CC=C1CC(C)(C(C)N)C1  11.7 ± 0.7
CC#CCC(C)(C)C(C)N  18.2 ± 0.7

COC(=O)COS(C)(=O)=O  0.0
CO/C(O)=C/OS(C)(=O)=O  25.5 ± 0.7
CO/C(O)=C\OS(C)(=O)=O  30.9 ± 0.7
C=S(=O)(O)OCC(=O)OC  44.4 ± 0.7
C=S1(=O)OCC(O)(OC)O1  59.5 ± 0.7
COC(=O)C1OS1(C)(=O)O  64.0 ± 0.7

CS(=O)(=O)OCCC#N  0.0
CS1(=O)=NC(=O)CCO1  15.9 ± 0.6
CS(=O)(=O)OCC=C=N  25.7 ± 0.6
CS(=O)(=O)OC1CC1=N  41.5 ± 0.6
C=S(=O)(O)OCCC#N  48.6 ± 0.6